Calculated start, saddle point and product (gas phase, electronic energies; from a machine-learned potential, ±0.6 kcal/mol)

COC(=O)C(C)CO → C/C=C(\O)OC.C=O (loss of formaldehyde)

Start (Å)
C 1.10 1.45 -2.23
O 0.60 1.33 -0.90
C -0.05 0.19 -0.64
O -0.22 -0.67 -1.48
C -0.49 0.10 0.80
C 0.72 -0.15 1.70
C -1.55 -0.99 0.95
O -1.06 -2.28 0.66
H 1.59 2.42 -2.27
H 1.80 0.66 -2.44
H 0.28 1.41 -2.95
H -0.94 1.06 1.06
H 0.41 -0.17 2.74
H 1.46 0.63 1.57
H 1.17 -1.11 1.47
H -1.88 -1.01 1.99
H -2.41 -0.75 0.33
H -0.80 -2.26 -0.27

Saddle point (Å), 49.7 kcal/mol above the start
C 0.04 1.32 -2.43
O 0.17 1.47 -1.01
C 0.44 0.36 -0.31
O 0.73 -0.72 -0.98
C 0.26 0.37 1.05
C 0.97 -0.60 1.95
C -1.51 -0.81 0.70
O -1.14 -1.87 0.13
H -0.20 2.31 -2.80
H 0.97 0.96 -2.86
H -0.76 0.62 -2.67
H -0.07 1.31 1.47
H 0.47 -0.68 2.91
H 2.00 -0.28 2.14
H 1.01 -1.60 1.50
H -1.66 -0.80 1.78
H -2.07 -0.05 0.14
H 0.07 -1.43 -0.64

Product (Å), 43.8 kcal/mol from the start
C -0.37 1.67 -2.15
O 0.60 1.74 -1.10
C 0.69 0.63 -0.33
O 0.70 -0.51 -1.06
C 0.83 0.74 1.00
C 1.19 -0.39 1.92
C -1.80 -1.86 0.40
O -0.75 -2.45 0.37
H -0.35 2.64 -2.63
H -0.12 0.89 -2.87
H -1.36 1.49 -1.74
H 0.75 1.74 1.40
H 0.37 -0.66 2.58
H 2.03 -0.10 2.55
H 1.48 -1.28 1.37
H -2.69 -2.31 0.88
H -1.91 -0.86 -0.03
H 0.46 -1.26 -0.49

Bond lengths, start to saddle to product (Å; atoms in order): C5–C7 1.53, 2.15, 3.75; O8–H18 0.96, 1.49, 1.90; O4–H18 2.08, 1.04, 0.97


CC1(N)OCN1CBr → C=NCOC(C)=[NH2+].[Br-] (loss of bromide)

Start (Å)
C 1.50 0.57 0.15
C 0.49 -0.53 0.38
N 1.07 -1.79 0.14
O -0.07 -0.47 1.71
C -1.30 0.04 1.19
N -0.88 -0.31 -0.16
C -1.23 0.37 -1.32
Br -1.01 2.40 -1.31
H 1.09 1.53 0.46
H 2.39 0.35 0.73
H 1.76 0.64 -0.91
H 0.38 -2.52 0.05
H 1.70 -1.80 -0.64
H -1.41 1.12 1.34
H -2.17 -0.50 1.56
H -2.29 0.28 -1.53
H -0.62 0.05 -2.16

Saddle point (Å), 21.8 kcal/mol above the start
C 1.48 0.53 0.13
C 0.77 -0.72 0.49
N 1.35 -1.88 0.27
O -0.13 -0.75 1.50
C -1.28 -0.08 0.94
N -1.02 -0.33 -0.46
C -1.63 0.38 -1.35
Br -0.84 2.85 -1.19
H 0.80 1.37 0.02
H 2.21 0.73 0.92
H 2.00 0.40 -0.82
H 0.89 -2.72 0.57
H 2.14 -1.94 -0.34
H -1.26 0.99 1.16
H -2.17 -0.55 1.35
H -2.58 0.86 -1.14
H -1.33 0.28 -2.38

Product (Å), 8.3 kcal/mol from the start
C 1.26 0.07 -0.67
C 0.95 -0.89 0.40
N 1.90 -1.61 0.95
O -0.22 -1.11 0.88
C -1.35 -0.22 0.58
N -1.67 -0.28 -0.82
C -2.15 0.80 -1.29
Br 0.15 2.82 0.95
H 0.65 -0.15 -1.54
H 1.00 1.08 -0.29
H 2.32 0.03 -0.92
H 1.68 -2.21 1.73
H 2.85 -1.51 0.64
H -1.07 0.78 0.93
H -2.15 -0.66 1.16
H -2.27 1.71 -0.70
H -2.45 0.81 -2.33

Changing bonds at start, saddle and product (Å; atoms numbered as listed): C2–N6 1.49, 2.06, 2.95; C7–Br8 2.05, 2.59, 3.80


CCC(CO)CCN → C=C(CC)CCN.O (loss of water)

Start (Å)
C -0.34 -0.36 -1.16
C -0.18 -0.30 0.36
C -1.48 -0.78 1.01
O -1.35 -1.19 2.36
C 0.91 0.00 -1.94
N 0.68 -0.25 -3.36
C 0.24 1.09 0.84
C 0.47 1.23 2.34
H -0.64 -1.37 -1.44
H -1.15 0.30 -1.47
H 0.61 -1.02 0.65
H -2.21 0.02 1.00
H -1.90 -1.60 0.41
H -0.79 -1.96 2.39
H 1.14 1.06 -1.83
H 1.76 -0.55 -1.53
H 0.55 -1.24 -3.53
H 1.49 0.03 -3.91
H 1.16 1.37 0.32
H -0.53 1.80 0.51
H 1.20 0.50 2.68
H -0.44 1.06 2.90
H 0.84 2.22 2.57

Saddle point (Å), 70.8 kcal/mol above the start
C 0.84 -0.43 -0.93
C 0.32 0.10 0.39
C 1.10 1.06 1.07
O -0.11 2.51 0.67
C -0.25 -0.72 -1.95
N 0.35 -1.15 -3.21
C -0.58 -0.84 1.18
C -1.17 -0.25 2.45
H 1.42 -1.34 -0.79
H 1.52 0.31 -1.37
H -0.31 1.30 0.20
H 1.98 1.47 0.61
H 1.02 1.21 2.14
H 0.23 3.17 0.05
H -0.89 -1.53 -1.59
H -0.89 0.17 -2.05
H 0.86 -0.39 -3.64
H -0.37 -1.42 -3.87
H -0.02 -1.76 1.42
H -1.40 -1.16 0.53
H -1.69 0.69 2.24
H -1.89 -0.94 2.89
H -0.41 -0.05 3.20

Product (Å), 3.3 kcal/mol from the start
C 1.10 -0.61 -0.82
C 0.65 -0.03 0.50
C 1.23 1.06 1.00
O -1.78 2.10 0.06
C 0.01 -0.66 -1.88
N 0.56 -1.21 -3.12
C -0.47 -0.76 1.19
C -0.84 -0.27 2.58
H 1.46 -1.63 -0.66
H 1.94 -0.03 -1.20
H -0.85 1.90 0.17
H 2.04 1.55 0.47
H 0.94 1.47 1.96
H -1.81 2.97 -0.32
H -0.80 -1.32 -1.56
H -0.43 0.34 -1.99
H 1.25 -0.57 -3.50
H -0.17 -1.30 -3.81
H -0.20 -1.82 1.23
H -1.36 -0.71 0.55
H -1.18 0.76 2.55
H -1.64 -0.87 2.99
H 0.02 -0.33 3.25

Changing bonds at start, saddle and product (Å; atoms numbered as listed): C2–H11 1.10, 1.37, 2.47; C3–O4 1.42, 1.93, 3.33; O4–H11 2.61, 1.31, 0.96